Isomers, calculated energies in kcal/mol (electronic energies, gas phase; best shapes found; machine-learned potential, ±0.6 kcal/mol)

CC(C)C(C)(C)C(=O)Br < C[C@H]1CO[C@H](Br)C1(C)C < CC(CBr)C(C)(C)C=O < C=C(C)C(C)(C)C(O)Br
0, 8, 13, 18